Calculated relative energies of isomers, kJ/mol (electronic energies, gas phase; best shapes found; machine-learned potential)

[SiH3]NC(=S)NCc1ccccc1 < [SiH3]/N=C(/S)NCc1ccccc1 < [SiH3][NH2+]/C([S-])=N/Cc1ccccc1
0, 77 ± 4, 137 ± 4

---

O=C(O)CNC(=S)NBr < O=C(O)CN/C(S)=N\Br < O=C1CNC(S)(NBr)O1 < N=C1NCC(O)(Br)OS1 < O=C(O)C/N=C(/S)NBr < O=C(O)C[NH2+]/C([S-])=N/Br < OC1=CNC(S)(NBr)O1 < C=C(O)OSC(=N)NBr
0, 31 ± 3, 61 ± 3, 66 ± 3, 83 ± 3, 87 ± 3, 178 ± 3, 227 ± 3

---

CC(=O)NNC(N)=S < C/C(O)=N\NC(N)=S < C/C(O)=[NH+]/N=C(/N)[S-] ≈ CC(=O)N/N=C(\N)S < CC(=O)NNC(=N)S < CC1(O)NNC(=N)S1 < C/C([O-])=N/[NH+]=C(/N)S < CC(=O)N[NH2+]C(=N)[S-] < C=C1NNC(N)(S)O1
0, 24 ± 2, 36 ± 2, 36 ± 2, 54 ± 2, 80 ± 2, 83 ± 2, 100 ± 2, 145 ± 2

---

CC(=O)CNC(=S)NS(C)(=O)=O < CC(=O)CNC(=S)N=S(C)(=O)O < CC(=O)C[NH2+]C(=S)N=S(C)(=O)[O-] < CC(=O)C/N=C(\[S-])[NH2+]S(C)(=O)=O
0, 68 ± 4, 89 ± 4, 156 ± 4

---

COC(=O)NC(N)=S < COC(=O)/N=C(\N)S < COC(=O)NC(=N)S < CO/C(O)=N\C(N)=S < CO/C([O-])=N/C([NH3+])=S
0, 63 ± 2, 73 ± 2, 111 ± 2, 146 ± 2

---

CC(C)(C)[S+]=C=NCS < CC(C)C[S+]=C=NCS < CC(C)=[S+]/C(C)=N/CS < C[S+]1[C]N(CS)C1(C)C
0, 23 ± 3, 40 ± 3, 181 ± 3

---

CC1=C(N)N=C=CN1 < CC1NC=C=NC1=N < C/C=C(/[NH-])[N+]#CC=N
0, 28 ± 2, 155 ± 9

---

CC1CO[SiH2]C1 < C/C(=C\[SiH3])CO < C[C@@H]1CO[C@H]1[SiH3]
0, 189 ± 2, 252 ± 2

---

CC(C)(C)NC(=S)NC=O < CC(C)(C)N/C(S)=N\C=O < CC(C)(C)/N=C(/S)NC=O
0, 68 ± 3, 113 ± 3

---

CCC(=O)NCC(C)O < CCC(=O)OC(C)CN < C/C=C(\[O-])[NH2+]CC(C)O
0, 9 ± 3, 159 ± 3